Easiest reactions found, calculated (electronic energies, gas phase; relative to the pair in contact; products in contact)

O=C/C=C/CF.O=P([O-])(O)O
  O=P([O-])(O)OC(O)/C=C/CF   ΔE 0.6 ± 0.8 kcal/mol; Ea = 14.2 ± 0.8 kcal/mol  (addition)
  O=CC(CCF)OP(=O)([O-])O   ΔE -3.7 ± 0.8 kcal/mol; Ea = 34.2 ± 0.8 kcal/mol  (addition)
  O=CC1OP([O-])(O)(O)C1CF   ΔE 39.0 ± 0.8 kcal/mol; Ea = 50.7 ± 0.8 kcal/mol  ([2+2] cycloaddition)

---

O=C/C=C\C1CCC1.[CH2-]C#N
  CC#N.[O-]/C=C/C=C1CCC1   ΔE -15.1 ± 0.8 kcal/mol; Ea = 8.0 ± 0.8 kcal/mol  (hydrogen transfer between molecules)
  CC#N.O=[C-]/C=C\C1CCC1   ΔE 17.8 ± 0.8 kcal/mol; Ea = 22.4 ± 0.8 kcal/mol  (hydrogen transfer between molecules)
  N#CCCC[C@@H]1C[C@H]1/C=C/[O-]   ΔE -19.1 ± 0.8 kcal/mol; Ea = 75.2 ± 2.2 kcal/mol

---

O=C/C=C\CF.[C-]#N
  C#N.[O-]/C=C\C=C\F   ΔE -13.9 ± 0.6 kcal/mol; Ea = 12.4 ± 0.6 kcal/mol  (hydrogen transfer between molecules)
  C#N.[O-]C=C=CCF   ΔE 13.8 ± 0.6 kcal/mol; Ea = 15.7 ± 0.6 kcal/mol  (hydrogen transfer between molecules)

---

CC#[O+].O=C/C=C\C(=O)O
  CC(=O)O/C(O)=C\CC#[O+]   ΔE -0.2 ± 0.4 kcal/mol; Ea = 43.2 ± 0.4 kcal/mol  (addition)